Calculated reactions, lowest barriers found (gas phase, electronic energies; products apart)

CCCP(N)ON(C)[SiH3]
  CCCP(N)O[SiH2]NC   barrier 39.5 ± 0.6 kcal/mol, ΔE = -81.0 ± 0.6 kcal/mol
  CCCP=N.CN(O)[SiH3]   barrier 57.5 ± 0.6 kcal/mol, ΔE = 44.5 ± 0.6 kcal/mol
  C=N[SiH3].CCCP(N)O   barrier 58.1 ± 0.6 kcal/mol, ΔE = -19.8 ± 0.6 kcal/mol

---

C=NC1(NO)C/C1=N\C
  C=N/C(=[NH+]\O)C(=C)[N-]C   barrier 19.0 ± 0.6 kcal/mol, ΔE = 5.3 ± 0.6 kcal/mol

---

CN1OC[SiH2]S1
  C/N=[S+]\[SiH2]C[O-]   barrier 34.5 ± 2.0 kcal/mol, ΔE = 33.4 ± 2.1 kcal/mol
  C/N=[S+]/[SiH2]C[O-]   barrier 35.9 ± 2.0 kcal/mol, ΔE = 32.1 ± 2.0 kcal/mol
  C=NS[SiH2]CO   barrier 46.3 ± 0.5 kcal/mol, ΔE = -27.4 ± 0.4 kcal/mol
  C=NOC[SiH2]S   barrier 48.8 ± 2.1 kcal/mol, ΔE = -7.9 ± 0.4 kcal/mol

---

O=C[SiH](C#CF)C(=O)Br
  Br.O=C=[Si](C#CF)C=O   barrier 35.8 ± 0.7 kcal/mol, ΔE = 31.6 ± 0.6 kcal/mol
  O=C(Br)/[Si](C#CF)=C\O   barrier 54.2 ± 0.6 kcal/mol, ΔE = 18.4 ± 0.6 kcal/mol
  O=C(Br)[si]1coc(F)c1   barrier 64.6 ± 0.6 kcal/mol, ΔE = -19.2 ± 0.7 kcal/mol

---

CC(=O)CC(C)(C)C#CCN
  C=C(C)OC(=C=C(C)C)CN   barrier 48.3 ± 0.8 kcal/mol, ΔE = 17.9 ± 0.8 kcal/mol
  CC1=CC(C)(C)C=C(CN)O1   barrier 82.3 ± 0.8 kcal/mol, ΔE = -22.1 ± 0.8 kcal/mol
  C#CCN.C=C(C)CC(C)=O   barrier 104.0 ± 0.8 kcal/mol, ΔE = 26.1 ± 0.8 kcal/mol

---

C=C[SiH2]C(=O)CC
  C=C/[Si-]=[O+]\CCC   barrier 49.2 ± 0.5 kcal/mol, ΔE = -6.3 ± 0.5 kcal/mol
  C=C/[SiH]=C(/O)CC   barrier 59.9 ± 0.5 kcal/mol, ΔE = 27.2 ± 0.5 kcal/mol
  CCC(=O)[SiH]1CC1   barrier 60.1 ± 0.5 kcal/mol, ΔE = 6.7 ± 0.5 kcal/mol
  C=C[Si@@H]1O[C@H]1CC   barrier 62.8 ± 0.5 kcal/mol, ΔE = -5.5 ± 0.5 kcal/mol
  C=C[SiH2]/C(O)=C\C   barrier 67.1 ± 0.5 kcal/mol, ΔE = 6.3 ± 0.5 kcal/mol
  C/C=C1\OCC[SiH2]1   barrier 68.0 ± 2.1 kcal/mol, ΔE = -3.5 ± 0.5 kcal/mol

---

C=C1C/C1=C(/O)F
  C=CC(=C)C(=O)F   barrier 38.5 ± 2.1 kcal/mol, ΔE = -50.2 ± 0.5 kcal/mol
  C=C1CC1=C=O.F   barrier 48.0 ± 0.5 kcal/mol, ΔE = 6.2 ± 0.5 kcal/mol

---

C=CC(Cl)(CO)CCO
  C=C/C(=C/CO)CO.Cl   barrier 42.4 ± 0.7 kcal/mol, ΔE = 16.2 ± 0.6 kcal/mol
  C=C/C(=C\CO)CO.Cl   barrier 43.3 ± 0.7 kcal/mol, ΔE = 17.9 ± 0.6 kcal/mol
  C/C=C(/Cl)CCO.C=O   barrier 48.2 ± 0.6 kcal/mol, ΔE = 18.2 ± 0.6 kcal/mol
  C[C@@H]1OCC[C@@]1(Cl)CO   barrier 53.9 ± 0.6 kcal/mol, ΔE = -14.6 ± 0.6 kcal/mol
  C=C=C(CO)CCO.Cl   barrier 56.3 ± 0.6 kcal/mol, ΔE = 27.8 ± 0.6 kcal/mol
  OCC1(Cl)CCOCC1   barrier 61.0 ± 0.7 kcal/mol, ΔE = -15.6 ± 0.6 kcal/mol
  C=CC(Cl)(C=C)CO.O   barrier 71.2 ± 0.6 kcal/mol, ΔE = 12.0 ± 0.6 kcal/mol
  C[C@@H]1OC[C@]1(Cl)CCO   barrier 72.8 ± 0.6 kcal/mol, ΔE = 5.3 ± 0.6 kcal/mol
  C=CC(C)(Cl)CO.C=O   barrier 94.5 ± 0.7 kcal/mol, ΔE = 16.4 ± 0.6 kcal/mol
  C=CC(Cl)CCO.C=O   barrier 95.2 ± 0.7 kcal/mol, ΔE = 19.2 ± 0.6 kcal/mol